Isomers by computed energy, kcal/mol (electronic energies, gas phase; best shapes found; from a machine-learned potential)

| isomer | energy |
|---|---|
| C=C=C1N=C(N)C(C)=NS1 | 0.0 |
| C=C(C#N)N1SC(N)=C1C | 8.4 ± 0.7 |
| C=C=C=NC1(N)SN=C1C | 39.6 ± 0.7 |

| isomer | energy |
|---|---|
| CC(C)(C)COCO | 0.0 |
| CCC(C)COCO | 3.0 ± 0.3 |
| CCC(C)OCOC | 13.8 ± 0.3 |
| COCOCC(C)C | 14.7 ± 0.3 |